Substituent effects on [R]C(=O)CCC=O, calculated (gas phase, electronic energies; closed-shell steps only; lowest routes found; machine-learned potential)

R = 2-furyl: O=CCCC(=O)c1ccco1 → OC1(c2ccco2)CC=CO1

barrier, kcal/mol
C#CC(=O)CCC=O → C#CC1(O)CC=CO1: 46.3 ± 0.4
O=CCCC(=O)S → OC1(S)CC=CO1: 48.9 ± 0.5
CC#CC(=O)CCC=O → CC#CC1(O)CC=CO1: 45.3 ± 0.4
CC(=O)CCC=O → CC1(O)CC=CO1: 43.1 ± 0.3
O=CCCC(=O)C(F)(F)F → OC1(C(F)(F)F)CC=CO1: 46.0 ± 0.7
O=CCCC(=O)C1CCC1 → OC1(C2CCC2)CC=CO1: 43.2 ± 0.4
O=CCCC(=O)F → OC1(F)CC=CO1: 55.5 ± 0.5
O=CCCC(=O)OC(F)(F)F → OC1(OC(F)(F)F)CC=CO1: 53.6 ± 0.8
N#CC(=O)CCC=O → N#CC1(O)CC=CO1: 47.7 ± 0.6
CN(C)C(=O)CCC=O → CN(C)C1(O)CC=CO1: 36.2 ± 0.6
CSC(=O)CCC=O → CSC1(O)CC=CO1: 47.5 ± 0.6
C=CCC(=O)CCC=O → C=CCC1(O)CC=CO1: 43.3 ± 0.4
CC(=O)C(=O)CCC=O → CC(=O)C1(O)CC=CO1: 45.0 ± 0.4
N#Cc1ccc(C(=O)CCC=O)cc1 → N#Cc1ccc(C2(O)CC=CO2)cc1: 44.3 ± 1.0
O=CCCC(=O)C1CC1 → OC1(C2CC2)CC=CO1: 43.0 ± 0.4
O=CCCC(=O)C=O → O=CC1(O)CC=CO1: 46.0 ± 0.4
O=CCCC(=O)c1ccncc1 → OC1(c2ccncc2)CC=CO1: 44.5 ± 0.9
O=CCCC(=O)CCO → OCCC1(O)CC=CO1: 42.7 ± 0.4
O=CCCC(=O)[SiH3] → OC1([SiH3])CC=CO1: 40.5 ± 0.5
CC(=O)OC(=O)CCC=O → CC(=O)OC1(O)CC=CO1: 50.1 ± 0.4
COC(=O)CCC=O → COC1(O)CC=CO1: 47.9 ± 0.3
C[Si](C)(C)C(=O)CCC=O → C[Si](C)(C)C1(O)CC=CO1: 39.0 ± 0.7
CCC(=O)CCC=O → CCC1(O)CC=CO1: 42.8 ± 0.4
CC(C)(C)C(=O)CCC=O → CC(C)(C)C1(O)CC=CO1: 42.4 ± 0.4
O=CCCC(=O)C(F)F → OC1(C(F)F)CC=CO1: 45.2 ± 0.7
O=CCCC(=O)C1CO1 → O[C@@]1([C@@H]2CO2)CC=CO1: 45.7 ± 0.4
O=CCCC(=O)CF → OC1(CF)CC=CO1: 45.2 ± 0.6
O=CCCC(=O)C(=O)O → O=C(O)C1(O)CC=CO1: 48.9 ± 0.4
COC(=O)C(=O)CCC=O → COC(=O)C1(O)CC=CO1: 46.1 ± 0.5
O=CCCC(=O)Br → OC1(Br)CC=CO1: 55.5 ± 0.5
O=CCCC(=O)c1ccco1 → OC1(c2ccco2)CC=CO1: 44.2 ± 0.5
C=CC(=O)CCC=O → C=CC1(O)CC=CO1: 43.6 ± 0.3
NCC(=O)CCC=O → NCC1(O)CC=CO1: 43.2 ± 0.6
O=CCCC(=O)c1cccs1 → OC1(c2cccs2)CC=CO1: 43.8 ± 0.8
CC(C)C(=O)CCC=O → CC(C)C1(O)CC=CO1: 42.4 ± 0.4
COCC(=O)CCC=O → COCC1(O)CC=CO1: 44.8 ± 0.4
O=CCCC(=O)CCl → OC1(CCl)CC=CO1: 44.8 ± 0.6
C=C(C)C(=O)CCC=O → C=C(C)C1(O)CC=CO1: 43.1 ± 0.4
O=CCCC(=O)c1ccc(C(F)(F)F)cc1 → OC1(c2ccc(C(F)(F)F)cc2)CC=CO1: 44.2 ± 1.1
NC(=O)C(=O)CCC=O → NC(=O)C1(O)CC=CO1: 47.1 ± 0.7
C#CCC(=O)CCC=O → C#CCC1(O)CC=CO1: 45.3 ± 0.4
O=CCCC(=O)Cl → OC1(Cl)CC=CO1: 54.5 ± 0.5